Lowest calculated barriers found (electronic energies, gas phase; relative to separate molecules; products apart, ions in contact; closed-shell steps only; from a machine-learned potential)

reaction, barrier, reaction energy (eV)
N#CC(C=O)CO>>C=O.N#C/C=C/O  1.60 ± 0.02  1.02 ± 0.02
N#CC(C=O)CO>>C=O.N=C=CC=O  2.14 ± 0.02  1.65 ± 0.02
N#CC(C=O)CO>>N#C[C@@H]1CO[C@H]1O  2.30 ± 0.02  0.48 ± 0.02
N#CC(C=O)CO>>C=C(C#N)C=O.O  2.44 ± 0.02  0.45 ± 0.02
N#CC(C=O)CO>>O=CN=C=CCO  2.90 ± 0.02  1.04 ± 0.02
N#CC(C=O)CO>>N=C1OCC1C=O  3.60 ± 0.02  0.53 ± 0.02
C[C@@H]1CCC[C@]1(C)CCO>>C=C[C@@]1(C)CCC[C@H]1C.O  3.12 ± 0.02  0.44 ± 0.02
C[C@@H]1CCC[C@]1(C)CCO>>C=O.CC1CCCC1(C)C  4.02 ± 0.02  0.71 ± 0.02
C[C@@H]1CCC[C@]1(C)CCO>>CC1=CCCC1C.CCO  4.69 ± 0.02  0.75 ± 0.02
CC/P(=[NH+]\[O-])=[O+]\[O-].[SiH3]/C=C1\CN1>>CCP(NO)O[O-].[SiH2]=CC1=[NH+]C1  1.15 ± 0.11  0.50 ± 0.09
C#CC1COC1.CCSP1CO1>>C#CC1CCOP(SCC)OC1  2.61 ± 0.04  -3.08 ± 0.04